Calculated relative energies of isomers, kcal/mol (gas phase, electronic energies; best shapes found; from a machine-learned potential, ±0.6 kcal/mol)

isomer,energy
C/C=C(/C=S)C(Br)=C=O,0
CC1SC=C1C(Br)=C=O,0
C/C=C(\C=S)C(Br)=C=O,2
C[C@H]1S[C@H]2C(=O)C(Br)=C21,13

---

isomer,energy
CCC(=O)CSNC,0
C/C=C(/O)CSNC,11
CCC1(O)CSN1C,11